Computed reactions, easiest found (gas phase, no zero-point energy; products apart; closed-shell steps only; machine-learned potential, ±0.7 kcal/mol)

From C=C(O)/C(F)=C(/CC)ON

| product | barrier (kcal/mol) | reaction energy (kcal/mol) | kind |
|---|---|---|---|
| CCC1(ON)CC(O)=C1F | 50.9 | 7.2 | ring closure (ring of 4) |
| CC/C(ON)=C(\F)C(C)=O | 59.9 | -9.8 | [1,3] hydrogen shift |
| C=C=C(F)/C(=C\C)ON.O | 97.0 | 33.8 | loss of water |